Calculated barriers (gas phase, no zero-point energy; closed-shell steps only)

reactant: O/C(=C/Oc1ccccc1)CC(F)F
product: O=C(COc1ccccc1)CC(F)F
barrier: 256 ± 4 kJ/mol

reactant: O/C(=C/Oc1ccccc1)CC(F)F
product: CC(F)F.O=C=COc1ccccc1
barrier: 403 ± 4 kJ/mol

reactant: OC(=S)N1C=CC1
product: O=C(S)N1C=CC1
barrier: 121 ± 2 kJ/mol

reactant: OC(=S)N1C=CC1
product: C=C/C=N/C(O)=S
barrier: 151 ± 2 kJ/mol

reactant: OC(=S)N1C=CC1
product: C=C/C=N\C(O)=S
barrier: 174 ± 2 kJ/mol

reactant: OC(=S)N1C=CC1
product: C1=NCC1.O=C=S
barrier: 215 ± 2 kJ/mol

reactant: OC(=S)N1C=CC1
product: O[C@H]1S[C@@H]2C=CN12
barrier: 333 ± 2 kJ/mol

reactant: O=C[S+]1[BH2-]C1Cl
product: O=CSBCCl
barrier: 103 ± 2 kJ/mol

reactant: O=C[S+]1[BH2-]C1Cl
product: C=O.ClC1BS1
barrier: 107 ± 2 kJ/mol

reactant: O=C[S+]1[BH2-]C1Cl
product: O=CCl.[BH2-]1C=[S+]1
barrier: 168 ± 2 kJ/mol

reactant: CC[C@H]1SN(O)[C@H]1OC
product: CCC=S.CO/C=N\O
barrier: 173 ± 9 kJ/mol

reactant: CC[C@H]1SN(O)[C@H]1OC
product: CC[C@@H](S)[C@@H](N=O)OC
barrier: 183 ± 9 kJ/mol